Partners for CC(C)CO: lowest calculated barriers found (gas phase, electronic energies; reactants and products apart; closed-shell steps only; ±0.4 kcal/mol)

barrier and reaction energy in kcal/mol
hydrogen cyanide → CC(C)COC=N   52.6   -14.4
N,N-dimethylvinylamine → CC(C)COCCN(C)C   64.3   -10.2
hydrogen sulfide → CC(C)C=O.S.[H][H]   58.6   +23.9
methyl vinyl ether → COC(C)OCC(C)C   44.6   -21.8
cyclopentadiene → CC(C)C[C@H]1CC=C[C@H]1O   85.9   -20.1
phosphine → CC(C)COP.[H][H]   64.4   +4.8
nitrone → CC(C)COCN(C)O   22.9   -14.5
phosphaethene → CPOCC(C)C   24.8   -36.4
hydrogen chloride → CC(C)CCl.O   50.3   -7.6
1,3-butadiene → C=CC(C)OCC(C)C   51.9   -15.6